Isomers, calculated energies in kcal/mol (electronic energies, gas phase; best shapes found)

CS(=O)N(C(=O)O)c1ccc(F)cc1 < CS(=O)N1C(=O)OC2C=C(F)C=CC21 < [CH2-][S+](O)N(C(=O)O)c1ccc(F)cc1
0.0, 26.5 ± 1.0, 35.3 ± 1.0

CS(=O)(=O)N(F)C(=O)O < CS(=O)(=O)O/C(O)=N/F < C=S(=O)(O)N(F)C(=O)O
0.0, 4.3 ± 0.6, 45.8 ± 0.6

C=C1[C@@H](C)C[Si@@]1(C)O < C[C@]12C[C@H]1C[Si@@]2(C)O < C[C@@H]1C[C@]1(C)[Si](C)=O < C[C@@H]1C[C@H]1C[Si](C)=O
0.0, 1.4 ± 0.6, 17.6 ± 0.6, 21.2 ± 0.6

ClC1=C(Br)C=CC1Br < Cl/C(Br)=C1/C=CC1Br < ClC(Br)=C=C/C=C/Br < ClC(Br)C1=CC=C1Br < ClC(Br)(Br)C1=CC=C1
0.0, 27.2 ± 0.6, 34.7 ± 0.6, 61.6 ± 0.6, 68.0 ± 0.6

CC1=C(Cl)[C@H](S)[C@@H](N)C1 < C[C@@H]1C[C@H](N)[C@H]2S[C@@]12Cl < C/C(CC=N)=C(\Cl)CS < C[C@H]1C[C@@H]2N[C@@]1(Cl)[C@@H]2S
0.0, 1.3 ± 0.6, 16.0 ± 0.6, 19.1 ± 0.6

CCNC(=O)O < CCN=C(O)O < CCOC(=N)O
0.0, 20.5 ± 0.4, 22.2 ± 0.4